Computed barriers and reaction energies (electronic energies, gas phase; reactants and products apart; from a machine-learned potential)

C[C:1]1(CCl)[CH2:2][C:3](=O)[O:4]1>>C[C:1](CCl)=[CH2:2].O=[C:3]=[O:4]
broken C1–O4, C2–C3
activation energy 163 ± 2 kJ/mol, reaction energy -38 ± 2 kJ/mol

C[C:1]1(CCl)[CH2:2][C:3](=O)[O:4]1>>C[C:1](CCl)=[O:4].O=[C:3]=[CH2:2]
broken C1–C2, C3–O4
activation energy 235 ± 2 kJ/mol, reaction energy 127 ± 2 kJ/mol

C[C:1]1([CH2:2][Cl:3])OC(=O)[CH2:4]1>>C[C:1]1([Cl:3])OC(=O)[CH2:4][CH2:2]1
broken C1–C4, C2–Cl3; formed C1–Cl3, C2–C4
activation energy 294 ± 2 kJ/mol, reaction energy -68 ± 2 kJ/mol

N=C=C1CCS[NH:1][O:2]1>>N=C=C(CC[S+]=[NH:1])[O-:2]
broken N1–O2
activation energy 76 ± 2 kJ/mol, reaction energy -4 ± 9 kJ/mol

CO/C([CH2:3][O:2][CH3:1])=[C:4](\C)Cl>>COC(=[CH2:3])[CH:4](C)Cl.[CH2:1]=[O:2]
broken C1–H5, O2–C3; formed C4–H5
activation energy 209 ± 3 kJ/mol, reaction energy 22 ± 3 kJ/mol

COC/C(OC)=[C:1](/[CH3:2])[Cl:3]>>COCC(OC)=[C:1]=[CH2:2].[ClH:3]
broken C1–Cl3, C2–H4; formed Cl3–H4
activation energy 316 ± 3 kJ/mol, reaction energy 134 ± 3 kJ/mol

CO[CH2:1]/[C:2](=C(/C)Cl)[O:3]C>>CO[CH:1]=[C:2]=C(C)Cl.C[OH:3]
broken C1–H4, C2–O3; formed O3–H4
activation energy 350 ± 3 kJ/mol, reaction energy 113 ± 3 kJ/mol

C=COCC1=CN[CH2:1][O:2]1>>C=COC/C(=C/[NH+]=[CH2:1])[O-:2]
broken C1–O2
activation energy 110 ± 3 kJ/mol, reaction energy 28 ± 3 kJ/mol

C(=[CH2:1])[O:2][CH2:3]C1=[CH:4]NCO1>>C([CH2:1][CH:4]1NCOC1=[CH2:3])=[O:2]
broken O2–C3; formed C1–C4
activation energy 129 ± 3 kJ/mol, reaction energy -89 ± 3 kJ/mol

C=COCC1=[CH:1][NH:2][CH2:3][O:4]1>>C=COCC([CH2:1][N:2]=[CH2:3])=[O:4]
broken N2–H5, C3–O4; formed C1–H5
activation energy 306 ± 3 kJ/mol, reaction energy -7 ± 3 kJ/mol

C1O[C@]2([NH2:1])O[C@H]12.FNC1[CH:2]=[CH:3]1>>FN[C@@H]1[C@@H:2]([NH:1][C@]23OC[C@H]2O3)[CH2:3]1
broken N1–H4; formed N1–C2, H4–C3
activation energy 175 ± 3 kJ/mol, reaction energy -171 ± 3 kJ/mol

FC1(Br)SN[C:1]2=C1[CH2:2]2>>FC1(Br)SN[C:1]C1=[CH2:2]
broken C1–C2
activation energy 40 ± 3 kJ/mol, reaction energy -109 ± 2 kJ/mol

F[C:1]1([Br:2])C2=C(C2)[NH:4][S:3]1>>F/[C:1](=C1\CC1=[NH:4])[S:3][Br:2]
broken C1–Br2, S3–N4; formed Br2–S3
activation energy 99 ± 2 kJ/mol, reaction energy -97 ± 2 kJ/mol

F[C:1]1([Br:2])SN[C:3]2=C1[CH2:4]2>>F[c:1]1s[nH+][c-:3]c1[CH2:4][Br:2]
broken C1–Br2, C3–C4; formed Br2–C4
activation energy 140 ± 2 kJ/mol, reaction energy -162 ± 2 kJ/mol

Br[C:2]1([F:1])S[NH:3]C2=C1C2>>Br[C:2]1=C2CC2=[N:3]S1.[FH:1]
broken F1–C2, N3–H4; formed F1–H4
activation energy 171 ± 3 kJ/mol, reaction energy -22 ± 2 kJ/mol

C[C@@]1([CH2:1]/C=C\C#[C:2]Br)C[C@H]1S>>C[C@@]1(/[CH:1]=C/C=C=[CH:2]Br)C[C@H]1S
broken C1–H3; formed C2–H3
activation energy 194 ± 3 kJ/mol, reaction energy -24 ± 3 kJ/mol

C[C@@]1([CH2:1]/C=C\C#[C:2]Br)C[C@H]1S>>C[C@@]1(/[CH:1]=C\C=C=[CH:2]Br)C[C@H]1S
broken C1–H3; formed C2–H3
activation energy 224 ± 3 kJ/mol, reaction energy -20 ± 3 kJ/mol

C[C@@:1]1(C/C=C\C#CBr)C[C@H:2]1[SH:3]>>C[CH:1](C/C=C\C#CBr)C[CH:2]=[S:3]
broken C1–C2, S3–H4; formed C1–H4
activation energy 232 ± 3 kJ/mol, reaction energy -26 ± 3 kJ/mol

C[C@@]1(C/C=C\C#CBr)[CH2:1][C@H:2]1[SH:3]>>CC(C/C=C\C#CBr)([CH3:1])[CH:2]=[S:3]
broken C1–C2, S3–H4; formed C1–H4
activation energy 243 ± 3 kJ/mol, reaction energy -33 ± 3 kJ/mol

C[C@@:1]1([CH2:2]/C=C\C#[C:3]Br)C[C@H]1S>>C[C@@:1]1([C:3](Br)=C=CC=[CH2:2])C[C@H]1S
broken C1–C2; formed C1–C3
activation energy 328 ± 3 kJ/mol, reaction energy -36 ± 3 kJ/mol

C[C@]1(C/[CH:1]=C\C#[C:2]Br)[C@H](S)[CH2:3]1>>C[C@@]12C[CH2:1]C=C=[C:2](Br)[C@@H:3]1[C@H]2S
broken C3–H4; formed C1–H4, C2–C3
activation energy 338 ± 3 kJ/mol, reaction energy -47 ± 3 kJ/mol

CC(=[CH2:1])[CH:2](Br)[S:3][CH2:4]C>>CC([CH3:1])=[CH:2]Br.C[CH:4]=[S:3]
broken C2–S3, C4–H5; formed C1–H5
activation energy 184 ± 2 kJ/mol, reaction energy 86 ± 2 kJ/mol